Easiest reactions found, calculated (gas phase, electronic energies; reactants and products apart)

From CC(=O)OCCN.CS

| product | barrier (kcal/mol) | reaction energy (kcal/mol) |
|---|---|---|
| CSC(C)(O)OCCN | 40.7 ± 0.6 | +5.5 ± 0.6 |
| CSC(C)=O.NCCO | 42.4 ± 0.6 | +3.4 ± 0.6 |
| CC(=O)S.COCCN | 95.1 ± 0.7 | +16.3 ± 0.6 |
| CSOC(C)OCCN | 98.8 ± 0.6 | +21.7 ± 0.6 |

From COC(=O)CC1CCC1.CS

| product | barrier (kcal/mol) | reaction energy (kcal/mol) |
|---|---|---|
| CO.CSC(=O)CC1CCC1 | 41.3 ± 0.8 | +5.7 ± 0.8 |
| COC(O)(CC1CCC1)SC | 42.5 ± 0.8 | +6.0 ± 0.8 |
| CCCC(CS)CC(=O)OC | 80.0 ± 2.1 | -28.6 ± 0.8 |